Calculated relative energies of isomers, kcal/mol (gas phase, no zero-point energy; best shapes found; machine-learned potential, ±0.6 kcal/mol)

isomer,energy
CS(=O)C1CC(=O)N1,0
CS(=O)C1CC(O)=N1,14
[CH2-][S+](O)C1CC(=O)N1,27

---

isomer,energy
C=CCC(=C)/C=N\C=C,0
C=CC/C(C)=C1/CC=N1,1
C=CCC(C)=C=NC=C,4
C=CCC(=C)C1=NC1C,9

---

isomer,energy
c1onc2c1NCC2,0
C=Nc1conc1C,2
CC1=NOC2CN=C12,44

---

isomer,energy
O=C1CCC(F)(F)N1,0
O=C1C[C@H](F)[C@@H](F)N1,10
CC(N=C=O)C(F)F,19
O=C1CC(C(F)F)N1,28
OC1=NC(C(F)F)C1,43
OC1=CC(C(F)F)N1,58